Isomers by computed energy, kcal/mol (electronic energies, gas phase; best shapes found; machine-learned potential, ±0.6 kcal/mol)

isomer,energy
O=C1C=NCO1,0.0
[O-]C1=C=[NH+]CO1,39.5
O=C1O[C@H]2N[C@@H]12,44.7
O=C=C1NCO1,70.8
C=[NH+]C1=C([O-])O1,79.0

isomer,energy
C=C(C)/C(CC)=[NH+]/[S-],0.0
C=C(C)/C(CC)=N\S,2.0
C=C(C)/C(=C\C)NS,8.0
C=CC(NS)=C(C)C,8.4
CC1=C(NS)C(C)C1,12.0

isomer,energy
BNC(N)(C#CC)CC,0.0
CC[C@]12NB[C@H](C)[C-]1[NH2+]2,27.0
BN[C@]12CC[C@@H](C)[C-]1[NH2+]2,30.4
[BH2-]=NC([NH3+])(C#CC)CC,45.1

isomer,energy
CC(Cl)C(=O)/N=C(/N)O,0.0
CC(O)/C(Cl)=N\C(N)=O,15.5
CCO/C(Cl)=N/C(N)=O,17.6
C[C@H]1O[C@@]1(Cl)/N=C(/N)O,36.3
C[C@H]1O[C@@]1(Cl)NC(=N)O,42.4